Computed reactions and their energies (gas phase, electronic energies; reactants and products apart; closed-shell steps only; from a machine-learned potential, ±0.6 kcal/mol)

reaction, reaction energy (kcal/mol)
O[C@]1(Cl)C[C@@H]2N[C@@H]21 >> Cl.O=C1C[C@@H]2N[C@H]12  +7.9
O[C@]1(Cl)C[C@@H]2N[C@@H]21 >> Cl.OC1=C[C@@H]2N[C@H]12  +34.4
O[C@]1(Cl)C[C@@H]2N[C@@H]21 >> O=C(Cl)CC1CN1  -20.7
O[C@]1(Cl)C[C@@H]2N[C@@H]21 >> C[C@@H]1N[C@@H]1C(=O)Cl  -23.3
F[C@]1(Cl)[C@@H]2CC[C@@]1(C=C=S)C2 >> F[C@H](Cl)[C@@H]1CC=C(C=C=S)C1  -11.4
F[C@]1(Cl)[C@@H]2CC[C@@]1(C=C=S)C2 >> F[C@H](Cl)[C@@H]1CCC(=C=C=S)C1  -0.2
C=CCC(=C)C(N)C=O >> C=C1C=CC[C@H](O)[C@@H]1N  -18.9
C=CCC(=C)C(N)C=O >> C=C/C=C1\C[C@H](O)[C@H]1N  +7.0
C=CCC(=C)C(N)C=O >> C=CCC(=C)[C@H]1N[C@@H]1O  +17.4
C=CCC(=C)C(N)C=O >> N[C@H](C=O)[C@H]1C=CCC1  -16.5
O=C1N=NP1.[O-]C1=C=[NH+]NN1 >> O=C1NN=P1.O=c1cn[nH][nH]1  -55.3